Isomers, calculated energies in kcal/mol (gas phase, electronic energies; best shapes found; ±0.8 kcal/mol)

C/C(Cl)=C(F)\C(C)=C(/C)N < C/C(N)=C(C)/C(F)=C(/C)Cl < CC1=C(F)[C@@](C)(Cl)[C@]1(C)N
0.0, 1.2, 6.8

CS(=O)(=O)COC(=N)CC(=O)O < CS(=O)([O-])=COC(=[NH2+])CC(=O)O < C=S1(=O)COC(N)(CC(=O)O)O1 < C=S(=O)(O)COC(=N)CC(=O)O < CS(=O)(O)=COC(=N)CC(=O)O
0.0, 35.1, 41.2, 47.0, 48.0